Calculated reactions, lowest barriers found (gas phase, electronic energies; products apart)

From OC1(O)CN[SiH2]OC1

| product | barrier (kcal/mol) | reaction energy (kcal/mol) |
|---|---|---|
| O.O=C1CN[SiH2]OC1 | 45 ± 1 | 10 ± 1 |
| O.OC1=CO[SiH2]NC1 | 75 ± 1 | 21 ± 1 |
| [CH2-][OH+][SiH2]NCC(=O)O | 76 ± 1 | 74 ± 1 |
| CO[SiH2]NCC(=O)O | 79 ± 1 | -8 ± 1 |
| CN[SiH2]OCC(=O)O | 81 ± 1 | -6 ± 1 |

From C=C/C=C\C=C\c1ccncc1

| product | barrier (kcal/mol) | reaction energy (kcal/mol) |
|---|---|---|
| C1=CCC(c2ccncc2)C=C1 | 31 ± 1 | -13 ± 1 |

From C=C/C=C\C=C/N

| product | barrier (kcal/mol) | reaction energy (kcal/mol) |
|---|---|---|
| C=CC/C=C\C=N | 35 ± 1 | 6 ± 1 |
| NC1C=CC=CC1 | 38 ± 2 | -12 ± 1 |
| C/C=C\C=C=CN | 46 ± 1 | 18 ± 1 |
| C1=CCNC=CC1 | 48 ± 1 | -1 ± 1 |
| C=C=C/C=C\CN | 52 ± 1 | 22 ± 1 |
| C1=CCCNC=C1 | 60 ± 1 | -10 ± 1 |

From NC(=O)/C=C/C=C\C=C/CCO

| product | barrier (kcal/mol) | reaction energy (kcal/mol) |
|---|---|---|
| NC(=O)[C@@H]1C=CC=C[C@H]1CCO | 32 ± 1 | -16 ± 1 |